Calculated reactions, lowest barriers found (electronic energies, gas phase; products apart; ±0.5 kcal/mol)

reactant: C=NCC(N)CC
product: C=NC.CCC=N
barrier: 51.0 kcal/mol
reaction energy: 20.1 kcal/mol

reactant: C=NCC(N)CC
product: CCC1CNCN1
barrier: 55.4 kcal/mol
reaction energy: -7.1 kcal/mol

reactant: C=NCC(N)CC
product: C=N/C=C/CC.N
barrier: 62.9 kcal/mol
reaction energy: 12.7 kcal/mol

reactant: C=NCC(N)CC
product: C=[NH+][CH-]C(N)CC
barrier: 73.2 kcal/mol
reaction energy: 29.7 kcal/mol

reactant: C=NCC(N)CC
product: C=NC/C=C/C.N
barrier: 75.4 kcal/mol
reaction energy: 16.3 kcal/mol

reactant: C=NCC(N)CC
product: C=NCC=N.CC
barrier: 103.4 kcal/mol
reaction energy: 20.0 kcal/mol